[1,5] hydrogen shift, calculated reaction energy and barrier (electronic energies, gas phase; closed-shell steps only; machine-learned potential)

(reaction energy, barrier; kJ/mol)
- C=C1[SiH2]CC(S)=C1C → CC1=C(C)C(S)=C[SiH2]1: 7 ± 2, 333 ± 2
- C/C(N)=N/C(=O)C(=S)CO → CC(=N)/N=C(\O)C(=S)CO: 36 ± 3, 40 ± 3
- C=C(C)/C(O)=C(\C)OCF → C=C(OCF)C(O)=C(C)C: 10 ± 3, 170 ± 3
- CCC(=C=CN=O)CNS → CC/C(=C\C=N\[O-])C[NH+]=S: -26 ± 9, 118 ± 9
- C/C=C(S)/N=C\CN → CC/C(S)=N\C=C/N: -56 ± 2, 161 ± 2
- C=CC(N)C1=C(C)C1 → C=CC([NH3+])C1=C([CH2-])C1: 216 ± 2, 225 ± 2